Computed reactions, easiest found (electronic energies, gas phase; reactants and products apart; closed-shell steps only)

Reactant: CCCOC#COC
Product: CCCOC(C)=C=O
Reaction energy: -1.87 ± 0.02 eV
Barrier: 2.01 ± 0.09 eV

Reactant: CCCOC#COC
Product: COC1[C]OCCC1
Reaction energy: -0.14 ± 0.01 eV
Barrier: 2.47 ± 0.02 eV


Reactant: Cl/C=C(\Cl)C1=CCC1
Product: C=CC(=C)/C(Cl)=C/Cl
Reaction energy: -0.15 ± 0.02 eV
Barrier: 1.58 ± 0.02 eV

Reactant: Cl/C=C(\Cl)C1=CCC1
Product: ClC/C(Cl)=C1/C=CC1
Reaction energy: 0.09 ± 0.02 eV
Barrier: 3.50 ± 0.02 eV

Reactant: Cl/C=C(\Cl)C1=CCC1
Product: ClC/C(Cl)=C1\C=CC1
Reaction energy: 0.10 ± 0.02 eV
Barrier: 3.52 ± 0.03 eV

Reactant: Cl/C=C(\Cl)C1=CCC1
Product: C#C/C(Cl)=C/Cl.C=C
Reaction energy: 1.67 ± 0.02 eV
Barrier: 3.64 ± 0.09 eV


Reactant: CC(C/C=N/S)ON
Product: C[C@@H]1C[C@H](NS)NO1
Reaction energy: -0.43 ± 0.02 eV
Barrier: 1.84 ± 0.02 eV


Reactant: CC(F)(S)CS.O=CN1CO1
Product: C[C@@](F)(CS)S[C@H](O)N1CO1
Reaction energy: -0.46 ± 0.03 eV
Barrier: 1.75 ± 0.03 eV

Reactant: CC(F)(S)CS.O=CN1CO1
Product: CC(F)(S)CSN(C=O)CO
Reaction energy: -3.12 ± 0.03 eV
Barrier: 1.85 ± 0.09 eV


Reactant: OOSCCS
Product: OO.S=CCS
Reaction energy: 0.46 ± 0.02 eV
Barrier: 2.49 ± 0.02 eV

Reactant: OOSCCS
Product: C=S.[CH2-][SH+]OO
Reaction energy: 2.83 ± 0.02 eV
Barrier: 2.90 ± 0.02 eV


Reactant: C[C@@]1(F)CC[C@H](N)[C@@H]1F
Product: CC1=CC[C@H](N)[C@@H]1F.F
Reaction energy: 0.49 ± 0.03 eV
Barrier: 2.39 ± 0.03 eV

Reactant: C[C@@]1(F)CC[C@H](N)[C@@H]1F
Product: C[C@@]1(F)CC=C[C@@H]1F.N
Reaction energy: 0.67 ± 0.03 eV
Barrier: 2.88 ± 0.03 eV

Reactant: C[C@@]1(F)CC[C@H](N)[C@@H]1F
Product: C=C1CC[C@H](N)[C@@H]1F.F
Reaction energy: 0.68 ± 0.03 eV
Barrier: 2.91 ± 0.03 eV

Reactant: C[C@@]1(F)CC[C@H](N)[C@@H]1F
Product: CC[C@@](C)(F)[C@@H](F)C=N
Reaction energy: 0.47 ± 0.03 eV
Barrier: 4.29 ± 0.03 eV

Reactant: C[C@@]1(F)CC[C@H](N)[C@@H]1F
Product: CC(F)(CF)CCC=N
Reaction energy: 0.52 ± 0.03 eV
Barrier: 4.48 ± 0.03 eV


Reactant: C=C(N)C(C)SOO
Product: C=C(N)C(C)S(=O)O
Reaction energy: -2.78 ± 0.02 eV
Barrier: 0.49 ± 0.09 eV

Reactant: C=C(N)C(C)SOO
Product: C[C@@H]1SOO[C@]1(C)N
Reaction energy: -0.48 ± 0.02 eV
Barrier: 1.80 ± 0.02 eV


Reactant: C/C(=C/C(C)(C)S)CO
Product: C[C@@H](CO)[C@H]1SC1(C)C
Reaction energy: -0.37 ± 0.03 eV
Barrier: 2.50 ± 0.03 eV

Reactant: C/C(=C/C(C)(C)S)CO
Product: C=C(C=C(C)C)CO.S
Reaction energy: 0.76 ± 0.03 eV
Barrier: 2.52 ± 0.09 eV

Reactant: C/C(=C/C(C)(C)S)CO
Product: CC(C)(S)CC1(C)CO1
Reaction energy: 0.26 ± 0.03 eV
Barrier: 3.01 ± 0.03 eV

Reactant: C/C(=C/C(C)(C)S)CO
Product: C.C/C(S)=C/C(C)=C\O
Reaction energy: 0.30 ± 0.03 eV
Barrier: 3.60 ± 0.03 eV

Reactant: C/C(=C/C(C)(C)S)CO
Product: C/C=C/C(C)(C)S.C=O
Reaction energy: 0.68 ± 0.03 eV
Barrier: 3.88 ± 0.03 eV